Isomers by computed energy, kcal/mol (gas phase, no zero-point energy; best shapes found; machine-learned potential)

isomer,energy
CC(C)=C=C=CO,0
CC1(C)C2=CC21O,27 ± 1
CC1(C)C2=C1C2O,51 ± 1
CC1(C)C=C1[C]O,55 ± 1

---

isomer,energy
CCC/C(O)=C(\C)C=N,0
CCCC(=O)/C(C)=N\C,9 ± 1
C=NC(C)C(=O)CCC,11 ± 1
C=N/C(C)=C(\O)CCC,11 ± 1
CCCC(=O)C1(C)CN1,13 ± 1
C=[NH+]/C(C)=C(\[O-])CCC,19 ± 1

---

isomer,energy
C[C@@H](Cl)[C@H]1COCCN1,0
CCN[C@H](C=O)[C@@H](C)Cl,1 ± 1
C=C(NCCO)C(C)Cl,6 ± 1
C=CN[C@H](CO)[C@@H](C)Cl,7 ± 1
C[C@@H](Cl)[C@H]1CO[CH-]C[NH2+]1,72 ± 1

---

isomer,energy
N=C1CCO[C@@H]2O[C@H]12,0
C1CC2=NOC(C2)O1,44 ± 1
C1=C2CCOC1ON2,65 ± 1

---

isomer,energy
C/C(C=O)=N\F,0
CC1=NOC1F,7 ± 1
CC1=CON1F,61 ± 1

---

isomer,energy
CCO/C(CC=N)=N\O,0
CCO/C(=C\N)CN=O,20 ± 1
CCO[C@@]1(N=O)C[C@H]1N,27 ± 1
CCOC1(N[O-])CC1=[NH2+],60 ± 2

---

isomer,energy
C=CCO[SiH2]F,0
FC1CO[SiH2]C1,29 ± 1
C/C(F)=C/O[SiH3],53 ± 1
C=C(F)CO[SiH3],54 ± 1

---

isomer,energy
CC1(C)C[Si@H](Cl)O[C@@H]1F,0
CC(C)(C=O)C(Cl)[SiH2]F,37 ± 1
CC1(C)[C@H](Cl)[SiH2]O[C@@H]1F,45 ± 1
CC(C)(CF)C(Cl)[SiH]=O,66 ± 1
CC(C)(C(=O)F)C([SiH3])Cl,70 ± 1

---

isomer,energy
C1C[C@@H]2N[C@H]1CS2,0
C1S[C@@H]2CN[C@H]1C2,4 ± 1
SCC1CC=CN1,13 ± 1
N=C[C@@H]1C[C@@H]1CS,28 ± 1

---

isomer,energy
COC/C(O)=C(/N)C(N)=S,0
COCC(=O)/C=C(/N)SN,10 ± 1
COCC(=O)/C=C(\N)SN,12 ± 1
COCC(O)=C=C(N)SN,45 ± 1
COCC([O-])=C=C([NH3+])SN,72 ± 1